Retro-[4+2] cycloaddition, calculated reaction energy (gas phase, no zero-point energy; products apart; closed-shell steps only; ±3 kJ/mol)

reaction energy in kJ/mol
FC1=C2CNCC2OCO1>>C=O.O=C(F)C1=CCNC1  1
CC1=C(N)OCSC1>>C=C(C)C(N)=O.C=S  56
CC1CC2=CN2C1>>C=C1C=N1.C=CC  18
C=C1C=C=C(C)SC1(C)F>>C=C=CC#CC.CC(F)=S  115
CC1=NCC(=O)OC1C>>C=N/C(C)=C/C.O=C=O  22
CCC1=C(F)C(=O)ONC1>>C=C(CC)C(F)=C=O.N=O  283